Partners for C#Cc1ccc(C(F)(F)F)cc1: lowest computed barriers found (electronic energies, gas phase; relative to separate molecules; from a machine-learned potential, ±1.1 kcal/mol)

| partner | products | barrier (kcal/mol) | reaction energy (kcal/mol) |
|---|---|---|---|
| ozone | FC(F)(F)c1ccc(C2=COOO2)cc1 | 9 | -62 |
| nitrone | CN1CC=C(c2ccc(C(F)(F)F)cc2)O1 | 12 | -48 |
| vinyl alcohol | C=C(CC=O)c1ccc(C(F)(F)F)cc1 | 27 | -44 |
| formic acid | C=C(OC=O)c1ccc(C(F)(F)F)cc1 | 33 | -26 |
| 1,3-butadiene | C#CC1=CC=C(C(F)(F)F)[C@H]2CC=CC[C@@H]12 | 35 | -12 |
| hydrogen chloride | C=C(Cl)c1ccc(C(F)(F)F)cc1 | 40 | -30 |
| methanol | CO/C=C/c1ccc(C(F)(F)F)cc1 | 47 | -33 |